Computed barriers and reaction energies (gas phase, no zero-point energy; reactants and products apart; closed-shell steps only; machine-learned potential)

CCC#CC(Cl)(CN[NH2:3])[CH:1]=[O:2] → CCC#C[C@@]1(Cl)CN[NH:3][C@H:1]1[OH:2] (rearrangement): broken N3–H4; formed C1–N3, O2–H4; Ea = 28.7 ± 0.8 kcal/mol, reaction energy -11.5 ± 0.8 kcal/mol

CCC#C[C:1](Cl)(C=[O:2])[CH2:3][NH:4]N → CCC#C/[C:1](Cl)=C\[OH:2].N[N:4]=[CH2:3] (fragmentation): broken C1–C3, N4–H5; formed O2–H5; Ea = 36.6 ± 0.8 kcal/mol, reaction energy 15.9 ± 0.8 kcal/mol

CC[C:1]#C[C:2](Cl)(C=O)[CH2:3][NH:4]N → CC[CH:1]=C=[C:2](Cl)C=O.N[N:4]=[CH2:3] (fragmentation): broken C2–C3, N4–H5; formed C1–H5; Ea = 42.7 ± 0.8 kcal/mol, reaction energy 11.5 ± 0.8 kcal/mol

C[CH2:1]C#[C:2]C(Cl)(CNN)[CH:3]=[O:4] → C[CH:1]=C=[C:2]1[C@@](Cl)(CNN)[C@H:3]1[OH:4] (rearrangement): broken C1–H5; formed C2–C3, O4–H5; Ea = 56.2 ± 0.8 kcal/mol, reaction energy 25.3 ± 0.8 kcal/mol

CCC#C[C:1](Cl)(CN[NH2:3])[CH:2]=O → CCC#C[CH:1](Cl)CN[NH:3][CH:2]=O (rearrangement): broken C1–C2, N3–H4; formed C1–H4, C2–N3; Ea = 59.0 ± 0.8 kcal/mol, reaction energy -17.0 ± 0.8 kcal/mol

CCC#CC(Cl)(C=O)[CH2:1][NH:2][NH2:3] → CCC#CC(Cl)(C=O)[CH:1]=[NH:2].[NH3:3] (loss of ammonia): broken C1–H4, N2–N3; formed N3–H4; Ea = 65.0 ± 0.8 kcal/mol, reaction energy -9.7 ± 0.8 kcal/mol

C1C[C@@H]2[C@:2]([CH3:1])(C1)[O:3]2 → C1CC([OH:3])[C:2](=[CH2:1])C1 (rearrangement): broken C1–H4, C2–O3; formed O3–H4; Ea = 59.3 ± 0.3 kcal/mol, reaction energy -3.8 ± 0.3 kcal/mol

C[C@@:1]12[C@@H](CC[CH2:2]1)[O:3]2 → C[C:1]1=[CH:2]CCC1[OH:3] (rearrangement): broken C1–O3, C2–H4; formed O3–H4; Ea = 61.6 ± 0.3 kcal/mol, reaction energy -7.5 ± 0.3 kcal/mol

C[C@]12CC[CH2:1][C@H:2]1[O:3]2 → CC1([OH:3])CC[CH:1]=[CH:2]1 (rearrangement): broken C1–H4, C2–O3; formed O3–H4; Ea = 63.5 ± 0.3 kcal/mol, reaction energy -7.8 ± 0.3 kcal/mol

C[C@:1]12CCC[C@H:2]1[O:3]2 → C[CH:1]1CCC[C:2]1=[O:3] (rearrangement): broken C1–O3, C2–H4; formed C1–H4; Ea = 64.9 ± 2.0 kcal/mol, reaction energy -20.9 ± 0.3 kcal/mol

C[C@:1]12[CH2:2]CC[C@H:3]1[O:4]2 → C/[CH:1]=[CH:2]/CC[CH:3]=[O:4] (rearrangement): broken C1–C3, C1–O4, C2–H5; formed C1–H5; Ea = 76.2 ± 0.3 kcal/mol, reaction energy 1.8 ± 0.3 kcal/mol

CN1C/[C:3]1=[CH:4]/Br.C[PH:1]/C=[C:2](/C)O → CN1C[C@H:3]1[C@@H:4](Br)[C@@:2](C)(O)/C=[P:1]/C (addition): broken P1–H5; formed C2–C4, H5–C3; Ea = 29.8 ± 0.8 kcal/mol, reaction energy -28.5 ± 0.8 kcal/mol

CN1C/[C:3]1=[CH:4]/Br.C[PH:1]/C=[C:2](/C)O → CN1C[C@@H:3]1[C@H:4](Br)[C@:2](C)(O)/C=[P:1]\C (addition): broken P1–H5; formed C2–C4, H5–C3; Ea = 31.0 ± 0.8 kcal/mol, reaction energy -26.4 ± 0.8 kcal/mol

CN1C/[C:3]1=[CH:4]/Br.CP/[CH:1]=C(/C)[OH:2] → CP[C@@H:1](C(C)=[O:2])[C@:3]1([CH2:4]Br)CN1C (addition): broken O2–H5; formed C1–C3, H5–C4; Ea = 32.7 ± 0.9 kcal/mol, reaction energy -40.3 ± 0.8 kcal/mol

CP/[CH:1]=[C:2](/C)O.C[N:3]1/C(=[CH:5]\Br)[CH2:4]1 → CP[C@H:1]1[C@@:2](C)(O)[C@@H:5](Br)/C(=[N:3]/C)[CH2:4]1 (two become one): broken N3–C4; formed C1–C4, C2–C5; Ea = 38.3 ± 0.9 kcal/mol, reaction energy -62.8 ± 0.8 kcal/mol

C/N=[C:1]1\[NH:2][CH2:3][CH:4]1OC → CN=[C:1]=[CH:4]OC.[NH:2]=[CH2:3] (retro-[2+2] cycloaddition): broken C1–N2, C3–C4; Ea = 70.7 ± 0.6 kcal/mol, reaction energy 40.4 ± 0.6 kcal/mol

C/N=[C:1]1\[NH:2]C[CH:3]1OC → CN=[C:1]=[C:3](C[NH2:2])OC (rearrangement): broken C1–N2, C3–H4; formed N2–H4; Ea = 85.4 ± 0.6 kcal/mol, reaction energy 12.7 ± 0.6 kcal/mol